Computed reactions, easiest found (electronic energies, gas phase; reactants and products apart; closed-shell steps only)

COC1CO1.N=C=C=NCCl
  COC(O)CN=C=C=NCCl   barrier 45.2 ± 0.8 kcal/mol, energy change -37.5 ± 0.8 kcal/mol

---

C[C@H](F)[C@](C)(O)P
  CC(=O)C(C)F.P   barrier 58.4 ± 0.5 kcal/mol, energy change +10.7 ± 0.5 kcal/mol
  C.CC(F)C(=O)P   barrier 89.7 ± 0.5 kcal/mol, energy change +10.2 ± 0.5 kcal/mol  (loss of methane)
  CC(=O)P.CCF   barrier 95.4 ± 0.5 kcal/mol, energy change +13.3 ± 0.5 kcal/mol

---

[OH+]=C/C=C/C(F)F
  O/C=C\C[C+](F)F   barrier 31.3 ± 0.5 kcal/mol, energy change +17.5 ± 0.5 kcal/mol  ([1,2] hydrogen shift)
  FC(F)C1C=C[OH+]1   barrier 46.9 ± 0.5 kcal/mol, energy change +32.6 ± 0.5 kcal/mol  (ring closure (ring of 4))
  [OH+]=C[C@@H]1[C@@H](F)[C@H]1F   barrier 47.8 ± 0.5 kcal/mol, energy change +21.0 ± 0.5 kcal/mol
  OC(F)/C=C/[CH+]F   barrier 77.2 ± 0.5 kcal/mol, energy change +19.2 ± 0.5 kcal/mol  ([1,4] shift of a group)

---

CN1[C@H](SN)C[C@]1(F)C#N
  CN1C(C#N)=CC1SN.F   barrier 51.6 ± 0.7 kcal/mol, energy change +22.4 ± 0.7 kcal/mol  (loss of hydrogen fluoride)
  C=NC(CC(F)=C=N)SN   barrier 62.5 ± 0.7 kcal/mol, energy change +30.4 ± 0.7 kcal/mol
  C/N=C\SN.C=C(F)C#N   barrier 65.3 ± 2.1 kcal/mol, energy change +20.1 ± 0.7 kcal/mol  (retro-[2+2] cycloaddition)